Calculated reactions (gas phase, no zero-point energy; relative to separate molecules; closed-shell steps only; from a machine-learned potential)

reaction, barrier (kJ/mol)
C#CCC/N=C(/[O-])OC -> CO.[CH-]=C=CCN=C=O | 132 ± 3
C#CCC/N=C(/[O-])OC -> [CH-]=C(CCN=C=O)OC | 154 ± 3
CBC(C)C#N -> CBN=C=CC | 96 ± 2
CBC(C)C#N -> BC.C=CC#N | 146 ± 2
CBC(C)C#N -> CCB(C)C#N | 167 ± 2
CBC(C)C#N -> C.N#CC1BC1 | 208 ± 2
CBC(C)C#N -> CC1C2=[NH+][B-]21C | 310 ± 2
CBC(C)C#N -> CBC(C)=C=N | 319 ± 2
C/C=C1/CN1N.CC(=O)NS -> CCC1(SNC(C)=O)CN1N | 126 ± 3
C/C=C1/CN1N.CC(=O)NS -> C/C(=N/S)O[C@@H](C)[C@H]1CN1N | 176 ± 3
C/C=C1/CN1N.CC(=O)NS -> C=C[C@@]1(O[C@@H](C)NS)CN1N | 223 ± 3
C=C(CBr)CC(N)NC -> C/N=C/N.C=C(C)CBr | 190 ± 3
C=C(CBr)CC(N)NC -> C=C(CBr)CC=N.CN | 232 ± 3
C=C(CBr)CC(N)NC -> C=C(CBr)C/C=N/C.N | 247 ± 3
C=C(CBr)CC(N)NC -> C=C(CBr)C/C=N\C.N | 262 ± 3
C=C(CBr)CC(N)NC -> C=C(/C=C/NC)CBr.N | 271 ± 3
CCC(C)/C(C[NH+]=O)=N/[O-] -> CC/C(C)=C(/CNO)N=O | 146 ± 9
CCC(C)/C(C[NH+]=O)=N/[O-] -> CC[C@@H](C)[C@H](CN=O)N=O | 164 ± 9
NCNO -> NC[NH2+][O-] | 198 ± 1
NCNO -> C=NO.N | 238 ± 1
NCNO -> C=N.NO | 267 ± 1
NCNO -> C1NN1.O | 307 ± 8
C=C1CC1(/C=C/F)N=O -> C=C1CON=C1/C=C/F | 95 ± 9
NC1CNCC(=O)C1=O -> O=C1[C@@H]2CNC[C@@]1(O)N2 | 256 ± 3
NC1CNCC(=O)C1=O -> N[C@@H]1CN2C[C@]2(O)C1=O | 264 ± 3
NC1CNCC(=O)C1=O -> NC1CNC=C(O)C1=O | 292 ± 3
NC1CNCC(=O)C1=O -> N=CCNCC=O.[C-]#[O+] | 304 ± 3
NC1CNCC(=O)C1=O -> C=NCC(N)C=O.[C-]#[O+] | 313 ± 3